Easiest reactions found, calculated (gas phase, electronic energies; relative to the pair in contact; products in contact)

Reactions of C=[N+]([O-])[O-].COCOCC(C)=O

| product | barrier (eV) | reaction energy (eV) | kind |
|---|---|---|---|
| C=C([O-])COCOC.C=[N+]([O-])O | 0.86 ± 0.04 | +0.81 ± 0.04 | hydrogen transfer between molecules |
| CC(=O)COC=O.C[N+](C)([O-])[O-] | 3.14 ± 0.10 | 0.00 ± 0.04 |  |

---

Reactions of CO.N#CCC1=[C-]C1

| product | barrier (eV) | reaction energy (eV) | kind |
|---|---|---|---|
| [CH-]=C(CC#N)COC | 1.96 ± 0.03 | -0.71 ± 0.02 |  |